Lowest calculated barriers found (gas phase, electronic energies; products apart; closed-shell steps only; from a machine-learned potential)

From CC1(C)NO[C@@](C)(F)[C@H]1O
- C=C1ONC(C)(C)C1O.F: barrier 40.9 ± 0.7 kcal/mol, energy change +21.8 ± 0.7 kcal/mol
- CC(=O)F.CN/C(C)=C\O: barrier 72.5 ± 0.7 kcal/mol, energy change -9.9 ± 0.7 kcal/mol
- CC(C)NOC(C)(F)C=O: barrier 89.3 ± 0.7 kcal/mol, energy change +13.1 ± 0.7 kcal/mol
- C/C(F)=C(\O)C(C)(C)NO: barrier 97.4 ± 0.7 kcal/mol, energy change +20.9 ± 0.7 kcal/mol
From N[C@@H]1OCN[C@@H]1S
- NC1C=NCO1.S: barrier 38.6 ± 0.6 kcal/mol, energy change +11.5 ± 0.5 kcal/mol
- N[C@@H]1OC[NH2+][C@@H]1[S-]: barrier 46.2 ± 0.5 kcal/mol, energy change +16.2 ± 0.5 kcal/mol
- N=CC(S)NCO: barrier 51.9 ± 0.5 kcal/mol, energy change +8.6 ± 0.5 kcal/mol
From C#C[C@@](O)(N=C=O)[C@H](C)S
- C#CC(=O)C(C)S.N#CO: barrier 42.9 ± 0.7 kcal/mol, energy change +33.4 ± 0.7 kcal/mol
- C#CC(=O)C(C)S.N=C=O: barrier 47.9 ± 0.7 kcal/mol, energy change +8.7 ± 0.7 kcal/mol
- C=C=C(O)N=C=O.CC=S: barrier 49.4 ± 0.7 kcal/mol, energy change +24.8 ± 0.7 kcal/mol
- C#C[C@@]1(O)N=C(O)S[C@H]1C: barrier 55.7 ± 0.7 kcal/mol, energy change -1.4 ± 0.7 kcal/mol
- C=C=C(O)N=C=O.C=CS: barrier 62.6 ± 0.7 kcal/mol, energy change +27.6 ± 0.7 kcal/mol
- C=C1S[C@@H](C)[C@]1(O)N=C=O: barrier 66.4 ± 0.8 kcal/mol, energy change -19.3 ± 0.7 kcal/mol
- C#C.CC(S)C(=O)N=C=O: barrier 72.0 ± 0.8 kcal/mol, energy change +7.4 ± 0.7 kcal/mol
From O=C1CC(=O)C1Cl
- C=C=O.O=C=CCl: barrier 40.0 ± 0.5 kcal/mol, energy change +28.8 ± 0.5 kcal/mol
- O=C(Cl)C1CC1=O: barrier 59.5 ± 2.1 kcal/mol, energy change +6.9 ± 0.5 kcal/mol
- CC(=O)C(Cl)=C=O: barrier 71.7 ± 0.6 kcal/mol, energy change -5.0 ± 0.5 kcal/mol
- O=C1C=C(O)C1Cl: barrier 72.5 ± 0.6 kcal/mol, energy change +0.4 ± 0.5 kcal/mol
- O=C1CC(O)=C1Cl: barrier 72.8 ± 0.5 kcal/mol, energy change -0.8 ± 0.5 kcal/mol